Calculated reactions (gas phase, no zero-point energy; relative to separate molecules; machine-learned potential, ±0.8 kcal/mol)

product, barrier (kcal/mol)

C=NCC[SiH3].NSON=C=O
C=NCC[SiH2]O/C=N/OSN	23  (addition)
NSO/N=C(/O)C/N=C/C[SiH3]	36  (addition)
C=NCC[SiH2]ON=C=O.NS	38
NSON(C=O)C/N=C/C[SiH3]	44  (addition)